Isomers, calculated energies in kJ/mol (gas phase, no zero-point energy; best shapes found)

C=CC1=CCCC1[N+](=O)[O-] < C=CC1=CCCC1ON=O < C=CC1=CCC/C1=[N+](/[O-])O < C1=C2[C@H](CC1)N1OC[C@@H]2O1 < C1=C2[C@H]3CON(O3)[C@H]2CC1
0, 12 ± 3, 56 ± 3, 74 ± 3, 76 ± 3

---

OCCNC(=S)Cl < ClC1NCCOS1 < C=CNC(Cl)SO < SOCC/N=C/Cl
0, 73 ± 2, 99 ± 2, 136 ± 2

---

CC(C)=C1C=CCC1 < C=C(C)C1=CCCC1 < C=CC1(C(=C)C)CC1
0, 3 ± 1, 122 ± 1

---

O=[N+]([O-])C1=CCCC1F < O=NOC1=CCCC1F < O=[N+]([O-])[C@]1(F)[C@H]2CC[C@H]21 < [O-][N+]1=C2[C@H](F)CC[C@@H]2O1
0, 2 ± 3, 136 ± 3, 137 ± 3

---

CC(=O)C(C)(O)/C(C)=N/O < CC(=O)C(C)(O)/C(C)=[NH+]/[O-] < CC(=O)[C@](C)(O)[C@@H](C)N=O
0, 54 ± 3, 80 ± 3

---

CC1=NCC(Br)C1 < C=C(Br)CC(C)=N < CC1(Br)CC(=N)C1 < CC1=NC(C)(Br)C1 < C=C(N)CC(=C)Br
0, 69 ± 2, 78 ± 2, 79 ± 2, 84 ± 2